Calculated barriers (gas phase, electronic energies; relative to separate molecules)

CCC#CC1=C[CH2:1][NH:2]1 → CCC#CC(C=[CH2:1])=[NH:2] (ring opening): broken C1–N2; Ea = 123 ± 2 kJ/mol

C[CH2:1]C#CC1=[CH:2]CN1 → C[CH:1]=C=C=C1NC[CH2:2]1 ([1,5] hydrogen shift): broken C1–H3; formed C2–H3; Ea = 265 ± 2 kJ/mol

C[CH2:1]C#C[C:2]1=CC[NH:3]1 → C[CH:1]=C=C=[C:2]=CC[NH2:3] (rearrangement): broken C1–H4, C2–N3; formed N3–H4; Ea = 276 ± 2 kJ/mol

C(C1=[CH:3]CN1)#[C:2]C[CH3:1] → C(=C1NC[CH2:3]1)=[C:2]1C[CH2:1]1 (rearrangement): broken C1–H4; formed C1–C2, C3–H4; Ea = 317 ± 3 kJ/mol

CC[C:1]#CC1=C[CH2:2]N1 → CC[CH:1]=C=C1C=[CH:2]N1 ([1,5] hydrogen shift): broken C2–H3; formed C1–H3; Ea = 373 ± 2 kJ/mol

Cl[C:3]1=[N:4]SS1.N[C:2](=C=[NH:1])OO → N[C@@:2](C#[N:1])(OO)[C@@:3]1(Cl)SS[NH:4]1 (addition): broken N1–H5; formed C2–C3, H5–N4; Ea = 69 ± 3 kJ/mol

Cl[C:3]1=[N:4]SS1.N[C:2](=C=[NH:1])OO → N[C@@:2](C#[N:1])(OO)[N:4]1SS[C@H:3]1Cl (addition): broken N1–H5; formed C2–N4, H5–C3; Ea = 110 ± 4 kJ/mol

CC[CH:1](C)C#[N:2].NOC(F)[CH:3]=[S:4] → CC[C:1](C)=C=[N:2][S:4][CH2:3]C(F)ON (addition): broken C1–H5; formed N2–S4, H5–C3; Ea = 132 ± 4 kJ/mol

CN(CF)[CH:2]([CH2:1]C)[F:3] → CN(CF)/[CH:2]=[CH:1]/C.[FH:3] (loss of hydrogen fluoride): broken C1–H4, C2–F3; formed F3–H4; Ea = 197 ± 2 kJ/mol

C[CH2:1][CH:2]([F:3])[N:4](C)CF → C/[CH:1]=[CH:2]/[NH+:4](C)CF.[F-:3] (loss of fluoride): broken C1–H5, C2–F3; formed N4–H5; Ea = 332 ± 2 kJ/mol

CCC(F)[N:1]([CH3:2])[CH2:3]F → CCC(F)[N:1]=[CH2:2].F[CH3:3] (loss of fluoromethane): broken N1–C3, C2–H4; formed C3–H4; Ea = 397 ± 9 kJ/mol

C1NC[C:4]2=[CH:3]C12.CO[C:1]1=N[CH2:2]S1 → CO[C@:1]1([C@H:3]2[C@@H]3CNC[C@@H:4]32)N=[CH:2]S1 (addition): broken C2–H5; formed C1–C3, H5–C4; Ea = 102 ± 4 kJ/mol

C1NC[CH:4]2C1=[CH:3]2.CO[C:1]1=[N:2]CS1 → CO[C:1]1([CH:3]2C3=[C:4]2CNC3)SC[NH:2]1 (addition): broken C4–H5; formed C1–C3, N2–H5; Ea = 145 ± 4 kJ/mol

CC(C)[c:1]1nco[cH:2]1.CC1OCN1[SH:3] → CC(C)[C@H:1]1N=CO[C@@H:2]1[S:3]N1CO[C@H]1C (addition): broken S3–H4; formed C1–H4, C2–S3; Ea = 174 ± 4 kJ/mol

CC(C)c1c[o:1][cH:2]n1.CC1OCN1[SH:3] → CC(C)C(=C/[OH:1])/N=[CH:2]\[S:3]N1COC1C (two become one): broken O1–C2, S3–H4; formed O1–H4, C2–S3; Ea = 266 ± 4 kJ/mol

C=C[NH:1]/C=[N:2]/CCC → C=C/[N:1]=C/[NH:2]CCC ([1,3] hydrogen shift): broken N1–H3; formed N2–H3; Ea = 197 ± 2 kJ/mol

CCC/N=C/[NH:2]C=[CH2:1] → CCC/N=C/[N:2]=C/[CH3:1] ([1,3] hydrogen shift): broken N2–H3; formed C1–H3; Ea = 289 ± 2 kJ/mol

C[CH:2](C=[CH2:1])ON.FC(Cl)[C:4](Cl)=[O:3] → C/[C:2](=C\[CH2:1][C@@:4](Cl)([C@H](F)Cl)[OH:3])ON (addition): broken C2–H5; formed C1–C4, H5–O3; Ea = 122 ± 4 kJ/mol

C[CH:2](C=[CH2:1])ON.FC(Cl)[C:4](Cl)=[O:3] → C/[C:2](=C/[CH2:1][O:3][C@H:4](Cl)[C@H](F)Cl)ON (addition): broken C2–H5; formed C1–O3, H5–C4; Ea = 139 ± 4 kJ/mol

CC(ON)[CH:2]=[CH2:1].F[CH:4](Cl)C(Cl)=[O:3] → C[C@H](ON)[C@@H:2]([CH3:1])[O:3]/C(Cl)=[C:4](/F)Cl (addition): broken C4–H5; formed C1–H5, C2–O3; Ea = 171 ± 4 kJ/mol

CC(ON)[CH:2]=[CH2:1].F[CH:4](Cl)C(Cl)=[O:3] → CC(ON)[CH2:2][CH2:1][O:3]/C(Cl)=[C:4](/F)Cl (addition): broken C4–H5; formed C1–O3, C2–H5; Ea = 176 ± 4 kJ/mol

CCC(=O)/C(C=[CH2:1])=C/[OH:2] → CCC(=O)/C(C=[O:2])=C/[CH3:1] ([1,5] hydrogen shift): broken O2–H3; formed C1–H3; Ea = 101 ± 2 kJ/mol

CCC(=O)/C(C=[CH2:1])=C/[OH:2] → CCC(=O)/C(C=[O:2])=C\[CH3:1] ([1,5] hydrogen shift): broken O2–H3; formed C1–H3; Ea = 222 ± 2 kJ/mol

O=C(/C(=C/O)[CH:2]=[CH2:1])[CH2:3][CH3:4] → O=C(/C(=C/O)[CH2:2][CH3:1])[CH:3]=[CH2:4] (rearrangement): broken C3–H5, C4–H6; formed C1–H6, C2–H5; Ea = 285 ± 2 kJ/mol

C=C/C(=C\[OH:1])C(CC)=[O:2] → C=C/C(C=[O:1])=C(/CC)[OH:2] ([1,5] hydrogen shift): broken O1–H3; formed O2–H3; Ea = 306 ± 2 kJ/mol

CS/[CH:2]=C(/C)C(O)=[CH2:1] → CS[CH:2]1C(C)=C(O)[CH2:1]1 (ring closure (ring of 4)): formed C1–C2; Ea = 191 ± 2 kJ/mol

C/C(=C/[S:2][CH3:3])C(O)=[CH2:1] → C/C(C=[S:2])=C(\O)[CH2:1][CH3:3] ([1,5] shift of a group): broken S2–C3; formed C1–C3; Ea = 249 ± 2 kJ/mol

CNC(=C=[OH+:1])[S-:2].O=[C:3]=[C:4]1CC1P → CNC(=C=[O:1])[S:2][C:3](=O)[C@H:4]1C[C@@H]1P (addition): broken O1–H5; formed S2–C3, H5–C4; Ea = 27 ± 4 kJ/mol

CC(=[C:2]=C=[CH:1]C)[C:3]#[C:4]O → CC1=[C:2](C#[C:1]C)[C:3]/1=[CH:4]/O (rearrangement): broken C1–H5; formed C2–C3, C4–H5; Ea = 202 ± 2 kJ/mol

CC(=C=C=[CH:1]C)C#[C:2]O → CC1=C=[C:2](O)[CH:1](C)C#C1 (ring closure (ring of 6)): formed C1–C2; Ea = 203 ± 2 kJ/mol